Computed reactions, easiest found (electronic energies, gas phase; reactants and products apart; closed-shell steps only; ±3 kJ/mol)

Start: CC(C)COCNO

| product | barrier (kJ/mol) | reaction energy (kJ/mol) | kind |
|---|---|---|---|
| C=NO.CC(C)CO | 236 | 30 |  |
| CC(C)COC=N.O | 266 | -152 | loss of water |

* * *

Start: BrC#CC1CS1.CC1CN=NS1

| product | barrier (kJ/mol) | reaction energy (kJ/mol) | kind |
|---|---|---|---|
| C[C@@H]1C=NN(/C(Br)=C/[C@H]2CS2)S1 | 170 | -145 | addition |
| CC1CNN(C(Br)=C=C2CS2)S1 | 179 | 0 | addition |